Computed reactions, easiest found (gas phase, electronic energies; reactants and products apart; ±0.5 kcal/mol)

From BC.CC(Br)CO

| product | barrier (kcal/mol) | reaction energy (kcal/mol) |
|---|---|---|
| CBCC(Br)CO.[H][H] | 29.4 | +2.5 |
| CBBr.CCCO | 47.3 | -31.1 |

From BC.C=CC(C)Br

| product | barrier (kcal/mol) | reaction energy (kcal/mol) |
|---|---|---|
| CB[C@H](C)[C@@H](C)Br | -2.2 | -34.1 |
| B[C@H](CC)[C@H](C)Br | 14.1 | -21.6 |
| BC[C@H](C)[C@@H](C)Br | 19.3 | -23.4 |

From BC.CP(C)CCBr

| product | barrier (kcal/mol) | reaction energy (kcal/mol) |
|---|---|---|
| CBC(CBr)P(C)C.[H][H] | 25.0 | -1.0 |
| BC(Br)CP(C)C.C | 31.6 | +0.7 |

From BC.[SiH3]CCBr

| product | barrier (kcal/mol) | reaction energy (kcal/mol) |
|---|---|---|
| CBC([SiH3])CBr.[H][H] | 24.1 | -1.8 |
| BC([SiH3])CBr.C | 31.6 | -5.2 |

From BC.CCC(C)Br

| product | barrier (kcal/mol) | reaction energy (kcal/mol) |
|---|---|---|
| CBC(C)(Br)CC.[H][H] | 25.0 | +2.9 |

From BC.BrCCC1CO1

| product | barrier (kcal/mol) | reaction energy (kcal/mol) |
|---|---|---|
| CBCOCCCBr | 29.6 | -33.9 |
| CBBr.CCC1CO1 | 45.2 | -35.0 |

From BC.C[Si](C)(C)CCBr

| product | barrier (kcal/mol) | reaction energy (kcal/mol) |
|---|---|---|
| CBCCBr.C[SiH](C)C | 19.2 | -2.4 |
| BC(CBr)[Si](C)(C)C.C | 30.2 | -6.1 |

From C=P(C)(C)C.CC(=O)C(C)Br

| product | barrier (kcal/mol) | reaction energy (kcal/mol) |
|---|---|---|
| C/C(Br)=C(/C)OP(C)(C)(C)C | 6.6 | -11.8 |